Easiest reactions found, calculated (gas phase, no zero-point energy; reactants and products apart; closed-shell steps only; from a machine-learned potential)

reaction, reaction energy, barrier (kJ/mol)
CN1CCN2CC12C>>C=[N+]1CCN(C)[C-]1C  67 ± 2  160 ± 2
CN1CCN2CC12C>>C=NCCN(C)[C]C  139 ± 2  199 ± 2
CN1CCN2CC12C>>C=C1CNCCN1C  -71 ± 2  231 ± 2
CN1CCN2CC12C>>CN1CC=NC1(C)C  -101 ± 2  255 ± 2
CN1CCN2CC12C>>C=C1CN1CCNC  91 ± 2  288 ± 2
CN1CCN2CC12C>>CC1C=NCCN1C  -82 ± 2  377 ± 2
C#CC(N)=O.N#CC1CNO1>>C#CC(=O)NC(=N)C1CNO1  -62 ± 3  273 ± 3
CN1C=C1OP.N#CC(=O)SO>>C[N+]1=CC1(N=C=C([O-])SO)OP  66 ± 9  127 ± 9
CN1C=C1OP.N#CC(=O)SO>>CN1C=C1OPC(=N)C(=O)SO  -90 ± 4  189 ± 4
O=C1CCC1B(O)O>>OB(O)OC1=CCC1  -25 ± 2  171 ± 2
O=C1CCC1B(O)O>>OB1O[C@]2(O)CC[C@H]12  103 ± 2  224 ± 2
O=C1CCC1B(O)O>>C=C.O=C=CB(O)O  83 ± 2  230 ± 2
O=C1CCC1B(O)O>>C=C=O.C=CB(O)O  118 ± 2  235 ± 3
O=C1CCC1B(O)O>>CCC=C=O.O=BO  132 ± 2  294 ± 2
O=C1CCC1B(O)O>>OB(O)C1=C(O)CC1  40 ± 2  313 ± 2
O=C1CCC1B(O)O>>O=C=CCCB(O)O  29 ± 2  323 ± 2
O=C1CCC1B(O)O>>OB(O)C1CC=C1O  74 ± 2  348 ± 2
O=C1CCC1B(O)O>>CCC(=C=O)B(O)O  -18 ± 2  354 ± 2
C=C(CO)C1=C(C)N1>>C=C1COC2(C)[NH2+][C-]12  16 ± 2  165 ± 2
C=C(CO)C1=C(C)N1>>CC1=NC/1=C(\C)CO  -90 ± 2  174 ± 2
C=C(CO)C1=C(C)N1>>C=C=C1NC1C.C=O  55 ± 3  180 ± 3
C=C(CO)C1=C(C)N1>>C=C1N/C1=C(/C)CO  -59 ± 2  183 ± 2
C=C(CO)C1=C(C)N1>>C=C1N/C1=C(\C)CO  -60 ± 2  258 ± 2
C/C=C(NCl)\C(C)=C\Br>>CC1=C(NCl)[C@H](C)[C@@H]1Br  8 ± 3  154 ± 3
C/C=C(NCl)\C(C)=C\Br>>C=C/C(NCl)=C(/C)CBr  -1 ± 3  176 ± 3
C/C=C(NCl)\C(C)=C\Br>>C=CC(=N)/C(C)=C/Br.Cl  -51 ± 3  187 ± 9
C/C=C(NCl)\C(C)=C\Br>>CCC(=N/Cl)/C(C)=C/Br  -32 ± 3  217 ± 3
C/C=C(NCl)\C(C)=C\Br>>C/C(=C\Br)C1(NCl)CC1  36 ± 3  292 ± 9
C/C=C(NCl)\C(C)=C\Br>>C/C=C\Br.CC=C=NCl  125 ± 3  368 ± 9